Computed reactions, easiest found (electronic energies, gas phase; reactants and products apart; closed-shell steps only; machine-learned potential)

CSS[C@@H]1C[C@@H](Cl)S1
1. CSSC1C=CS1.Cl; barrier 51.6 ± 0.6 kcal/mol; energy change 21.9 ± 0.6 kcal/mol
2. CSSC(Cl)CC=S; barrier 53.3 ± 0.6 kcal/mol; energy change 3.9 ± 0.6 kcal/mol
3. C=CSSC.S=CCl; barrier 53.4 ± 2.1 kcal/mol; energy change 27.5 ± 0.6 kcal/mol
CN[C@@H]1SC[C@H](C)C1=O
1. C/N=C/C(=O)C(C)CS; barrier 50.3 ± 0.6 kcal/mol; energy change 11.6 ± 0.6 kcal/mol
CC1=CN=C(Cl)C1
1. CC1C=NC(Cl)=C1; barrier 32.9 ± 0.5 kcal/mol; energy change 5.0 ± 0.5 kcal/mol
2. CC1=CC(Cl)N=C1; barrier 34.2 ± 0.5 kcal/mol; energy change 2.9 ± 0.5 kcal/mol
3. C=C1C=NC(Cl)C1; barrier 78.7 ± 0.5 kcal/mol; energy change 4.3 ± 0.5 kcal/mol
CC1OOC1=O.SC1=C2CN2O1
1. C[C@@H]1OO[C@@]1(O)[C@]12CN1OC2=S; barrier 0.4 ± 0.8 kcal/mol; energy change -55.9 ± 0.9 kcal/mol
C=C(CC(C)N)NO
1. C/C(CC(C)N)=[NH+]\[O-]; barrier 32.2 ± 0.6 kcal/mol; energy change -3.7 ± 0.6 kcal/mol
2. C=C(C)NO.CC=N; barrier 54.0 ± 0.6 kcal/mol; energy change 19.9 ± 0.6 kcal/mol
3. C/C(CC(C)N)=N/O; barrier 55.2 ± 0.6 kcal/mol; energy change -12.9 ± 0.6 kcal/mol
4. C[C@@H](N)C[C@]1(O)CN1; barrier 59.8 ± 2.1 kcal/mol; energy change -21.6 ± 0.6 kcal/mol
5. C=C(C)NO.C=CN; barrier 65.4 ± 0.6 kcal/mol; energy change 22.9 ± 0.6 kcal/mol
6. C=CCC(=C)NO.N; barrier 77.6 ± 0.6 kcal/mol; energy change 18.8 ± 0.6 kcal/mol
C=C=C1CC1F.N=COCC=O
1. C#C[C@@]1([C@H](N)OCC=O)C[C@@H]1F; barrier 35.9 ± 0.9 kcal/mol; energy change -21.8 ± 0.8 kcal/mol
2. C=C(O/C=C\OC=N)[C@@H]1C[C@@H]1F; barrier 40.0 ± 0.8 kcal/mol; energy change -30.8 ± 0.8 kcal/mol
O=C1CN1C(F)=S
1. O=C1CN=C(F)S1; barrier 11.8 ± 0.5 kcal/mol; energy change -42.1 ± 0.5 kcal/mol
2. O=C1CSC(F)=N1; barrier 30.2 ± 2.1 kcal/mol; energy change -43.7 ± 0.5 kcal/mol
3. C=C1N=C(F)SO1; barrier 33.1 ± 2.1 kcal/mol; energy change -7.9 ± 0.5 kcal/mol
4. FC(=S)/N=C1/CO1; barrier 40.3 ± 2.1 kcal/mol; energy change 8.2 ± 0.5 kcal/mol
N#CC(=O)/N=C\ON
1. N#C/C(=N/C=O)ON; barrier 60.1 ± 0.7 kcal/mol; energy change 3.4 ± 0.6 kcal/mol
CCOS(C)(=O)=O.CNC
1. CCOS(C)(=O)(O)N(C)C; barrier 52.0 ± 0.7 kcal/mol; energy change 47.0 ± 0.7 kcal/mol
C=CC(C)OS(C)(=O)=O
1. C/C=C/COS(C)(=O)=O; barrier 35.0 ± 0.6 kcal/mol; energy change 0.6 ± 0.6 kcal/mol
2. C=CC=C.CS(=O)(=O)O; barrier 42.8 ± 0.6 kcal/mol; energy change 14.2 ± 0.6 kcal/mol
3. C=C=CC.CS(=O)(=O)O; barrier 52.3 ± 0.6 kcal/mol; energy change 27.0 ± 0.7 kcal/mol
4. C=S1(=O)O[C@@H](C)[C@H](C)O1; barrier 71.3 ± 0.7 kcal/mol; energy change 33.4 ± 0.6 kcal/mol
5. C=S1(=O)OCCC(C)O1; barrier 76.5 ± 0.7 kcal/mol; energy change 35.7 ± 0.7 kcal/mol
6. C=CC1(C)OS1(C)(=O)O; barrier 77.7 ± 0.6 kcal/mol; energy change 52.9 ± 0.7 kcal/mol
7. C=CC(C)=O.C[SH](=O)=O; barrier 89.8 ± 0.6 kcal/mol; energy change 21.3 ± 0.6 kcal/mol
C[C@@H](O)C(C)(C)[C@H](S)Br
1. Br.CC(O)C(C)(C)C=S; barrier 34.6 ± 0.6 kcal/mol; energy change 16.6 ± 0.7 kcal/mol
2. CC(O)C(C)(C)[CH-][SH+]Br; barrier 36.7 ± 0.6 kcal/mol; energy change 22.4 ± 0.6 kcal/mol
3. C[C@H](S)[C@](C)(Br)[C@@H](C)O; barrier 55.6 ± 0.6 kcal/mol; energy change -2.3 ± 0.6 kcal/mol
4. CC(C)C(C)O.S=CBr; barrier 77.8 ± 0.6 kcal/mol; energy change 22.5 ± 0.6 kcal/mol
5. C.CC(C)(C=O)C(S)Br; barrier 91.0 ± 0.7 kcal/mol; energy change 10.8 ± 0.6 kcal/mol
CC(C)C(C)OS(C)(=O)=O
1. C=CC(C)C.CS(=O)(=O)O; barrier 42.0 ± 0.7 kcal/mol; energy change 19.9 ± 0.7 kcal/mol
2. CC=C(C)C.CS(=O)(=O)O; barrier 42.4 ± 0.7 kcal/mol; energy change 16.8 ± 0.7 kcal/mol
3. C=S(=O)(O)OC(C)C(C)C; barrier 68.5 ± 0.7 kcal/mol; energy change 48.7 ± 0.7 kcal/mol